Calculated reactions, lowest barriers found (gas phase, electronic energies; relative to separate molecules; products apart, ions in contact; closed-shell steps only; from a machine-learned potential)

Start: O=C=C(C=C=CS)C(O)F
→ O=C=C=C/C=C/S.O=CF: Ea = 32 ± 1 kcal/mol   energy change 6 ± 1 kcal/mol
→ F.O=C=C(C=O)C=C=CS: Ea = 37 ± 1 kcal/mol   energy change 4 ± 1 kcal/mol  (loss of hydrogen fluoride)
→ C#C/C=C(\C(=O)S)C(O)F: Ea = 37 ± 1 kcal/mol   energy change -7 ± 1 kcal/mol  ([1,5] shift of a group)
→ O=C/C(=C\C1=CS1)C(O)F: Ea = 46 ± 1 kcal/mol   energy change 13 ± 1 kcal/mol
→ O=C=C(CC1=CS1)C(O)F: Ea = 60 ± 1 kcal/mol   energy change 16 ± 1 kcal/mol
→ O=C1SC=C2C[C@]12[C@H](O)F: Ea = 60 ± 2 kcal/mol   energy change -5 ± 1 kcal/mol
→ O=C=C1C=C(CS)OC1F: Ea = 61 ± 1 kcal/mol   energy change -24 ± 1 kcal/mol

Start: C=CC(Cl)(OC)OCC
→ C/C=C(/Cl)OC.CC=O: Ea = 51 ± 1 kcal/mol   energy change 10 ± 1 kcal/mol  (loss of acetaldehyde)
→ C/C=C(/Cl)OCC.C=O: Ea = 52 ± 1 kcal/mol   energy change 15 ± 1 kcal/mol  (loss of formaldehyde)
→ C=CC(=O)OCC.CCl: Ea = 55 ± 1 kcal/mol   energy change -13 ± 1 kcal/mol  (loss of chloromethane)
→ C/C=C(\Cl)OC.CC=O: Ea = 56 ± 1 kcal/mol   energy change 10 ± 1 kcal/mol  (loss of acetaldehyde)
→ C=CC(=O)OC.CCCl: Ea = 58 ± 1 kcal/mol   energy change -13 ± 1 kcal/mol
→ C=C.C=CC(O)(Cl)OC: Ea = 68 ± 1 kcal/mol   energy change 17 ± 1 kcal/mol  (loss of ethylene)
→ C=CC(=O)Cl.CCOC: Ea = 72 ± 1 kcal/mol   energy change 3 ± 1 kcal/mol
→ C=C=C(Cl)OCC.CO: Ea = 81 ± 1 kcal/mol   energy change 39 ± 1 kcal/mol  (loss of methanol)

Start: C=C(S)C[C@](C)(CC)[C@@H](C)Cl
→ CC[C@@](C)(CC(C)=S)[C@@H](C)Cl: Ea = 55 ± 1 kcal/mol   energy change -4 ± 1 kcal/mol  ([1,3] hydrogen shift)
→ C=C=S.CCC(C)(C)C(C)Cl: Ea = 82 ± 1 kcal/mol   energy change 23 ± 1 kcal/mol

Start: CC(=O)CCC(=[OH+])OC(C)(C)C
→ C.CC(C)(C)OC1=[O+]C(=O)CC1: Ea = 63 ± 1 kcal/mol   energy change 16 ± 1 kcal/mol  (loss of methane)
→ C.CC(C)(C)OC(=[OH+])CC=C=O: Ea = 98 ± 1 kcal/mol   energy change 46 ± 1 kcal/mol  (loss of methane)

Start: C=CC(C#CCC)CS
→ C/C=C/C#CCC.C=S: Ea = 40 ± 1 kcal/mol   energy change 23 ± 1 kcal/mol
→ C=CC=C=CCC.C=S: Ea = 43 ± 1 kcal/mol   energy change 25 ± 1 kcal/mol
→ CCC1=CC(CS)=CC1: Ea = 69 ± 1 kcal/mol   energy change -35 ± 1 kcal/mol
→ C=CC(=C)C#CCC.S: Ea = 71 ± 1 kcal/mol   energy change 14 ± 1 kcal/mol  (loss of hydrogen sulfide)
→ C=CC1(CS)C=C1CC: Ea = 73 ± 1 kcal/mol   energy change 16 ± 1 kcal/mol
→ CCC1=CC(CS)C=C1: Ea = 76 ± 1 kcal/mol   energy change -33 ± 1 kcal/mol

Start: CC(P)OC#N.CC1OC1=C=S
→ C[C@H](OC#N)P[C@]1(C=S)O[C@H]1C: Ea = 25 ± 2 kcal/mol   energy change -42 ± 1 kcal/mol  (addition)
→ C[C@H](P)OC1=NSC#C[C@@H](C)O1: Ea = 43 ± 1 kcal/mol   energy change -19 ± 1 kcal/mol

Start: CO/C=C(/C)C(F)(Cl)C=C=S
→ C#CSC(OC)/C(C)=C(/F)Cl: Ea = 40 ± 1 kcal/mol   energy change 18 ± 1 kcal/mol  ([3,3] sigmatropic shift)
→ CO[C@H]1C(=S)C=C(F)[C@@]1(C)Cl: Ea = 55 ± 1 kcal/mol   energy change -24 ± 1 kcal/mol
→ CO/C=C(/C)C(Cl)=C=C=S.F: Ea = 58 ± 1 kcal/mol   energy change 14 ± 1 kcal/mol  (loss of hydrogen fluoride)

Start: CN1CB(N)C1.NC(N)NC=S
→ CN(C)CB(N)C(N)(N)NC=S: Ea = 56 ± 1 kcal/mol   energy change -27 ± 1 kcal/mol

Start: C=N[C@](F)(C=N)[C@@H](C)N
→ C/N=C(\F)C=N.CC=N: Ea = 49 ± 1 kcal/mol   energy change 15 ± 1 kcal/mol
→ C/N=C(\F)C=N.C=CN: Ea = 52 ± 1 kcal/mol   energy change 18 ± 1 kcal/mol
→ C#N.CC(N)/C(F)=C\N: Ea = 53 ± 1 kcal/mol   energy change 11 ± 1 kcal/mol  (loss of hydrogen cyanide)
→ C#N.CC(N)/C(F)=C/N: Ea = 54 ± 1 kcal/mol   energy change 9 ± 1 kcal/mol  (loss of hydrogen cyanide)
→ C=N[C@@]1(F)[C@@H](C)N[C@@H]1N: Ea = 63 ± 1 kcal/mol   energy change 8 ± 1 kcal/mol
→ C.C=NC(F)(C=N)C=N: Ea = 89 ± 2 kcal/mol   energy change 23 ± 1 kcal/mol  (loss of methane)
→ C=NC(F)C=N.CC=N: Ea = 98 ± 1 kcal/mol   energy change 24 ± 1 kcal/mol

Start: OC1=CC(OCF)C=N1
→ OC1=NCC(OCF)=C1: Ea = 28 ± 1 kcal/mol   energy change -13 ± 1 kcal/mol  ([1,5] hydrogen shift)
→ OC1=NC(OCF)C=C1: Ea = 29 ± 1 kcal/mol   energy change -10 ± 1 kcal/mol  ([1,5] shift of a group)
→ OC1=NC=C(OCF)C1: Ea = 35 ± 1 kcal/mol   energy change -7 ± 1 kcal/mol  ([1,5] hydrogen shift)

Start: C=C=C1OCOC1O
→ CC#COCOC=O: Ea = 45 ± 1 kcal/mol   energy change 2 ± 1 kcal/mol
→ C=C=C(O)C=O.C=O: Ea = 47 ± 1 kcal/mol   energy change 13 ± 1 kcal/mol  (loss of formaldehyde)
→ C=C[C@]12OCO[C@H]1O2: Ea = 50 ± 1 kcal/mol   energy change -5 ± 1 kcal/mol
→ C=C=C(C=O)OCO: Ea = 50 ± 1 kcal/mol   energy change 1 ± 1 kcal/mol
→ C=C(O)C1=COCO1: Ea = 69 ± 1 kcal/mol   energy change -13 ± 1 kcal/mol  ([1,3] shift of a group)
→ C=C=COCOC=O: Ea = 77 ± 1 kcal/mol   energy change -2 ± 1 kcal/mol

Start: CC(=O)CC(N)C=O
→ C=C(C)O.N=CC=O: Ea = 46 ± 1 kcal/mol   energy change 32 ± 1 kcal/mol